Computed reactant, transition state and product (gas phase, electronic energies; ±0.8 kcal/mol)

CN[C@]1(C)SCN[C@@H]1SCO → CNC1(C)C=[NH+]CS1.OC[S-] (dissociation)

25
reactant, positions in Å
C -0.418 -1.677 -2.209
N 0.344 -1.739 -0.969
C 0.962 -0.490 -0.546
C 1.698 0.272 -1.645
S 2.148 -0.883 0.802
C 1.417 0.325 1.942
N 0.677 1.227 1.078
C -0.068 0.444 0.126
S -1.458 -0.554 0.818
C -2.465 0.843 1.351
O -1.990 1.529 2.499
H -0.916 -2.633 -2.354
H -1.194 -0.918 -2.112
H 0.177 -1.454 -3.099
H 1.041 -2.469 -1.012
H 2.107 1.193 -1.236
H 1.025 0.521 -2.467
H 2.518 -0.330 -2.036
H 2.211 0.859 2.457
H 0.785 -0.202 2.662
H 0.056 1.814 1.623
H -0.518 1.115 -0.607
H -3.467 0.443 1.515
H -2.512 1.588 0.559
H -1.900 0.882 3.203

25
transition state, 35.5 kcal/mol above the reactant
C -0.307 -2.018 -1.592
N 0.687 -1.760 -0.550
C 1.273 -0.424 -0.547
C 1.827 0.075 -1.877
S 2.591 -0.380 0.719
C 1.400 0.063 1.998
N 0.362 0.787 1.281
C 0.242 0.523 0.028
S -2.676 0.010 0.228
C -2.614 1.674 0.873
O -1.963 1.744 2.190
H -0.696 -3.021 -1.440
H -1.137 -1.323 -1.472
H 0.088 -1.949 -2.610
H 1.443 -2.431 -0.594
H 2.227 1.082 -1.776
H 1.043 0.083 -2.632
H 2.625 -0.585 -2.216
H 1.867 0.703 2.740
H 0.956 -0.814 2.470
H -0.441 1.256 1.775
H -0.554 0.967 -0.553
H -3.614 2.091 0.978
H -2.027 2.362 0.258
H -2.346 0.996 2.665

25
product, 33.5 kcal/mol relative to the reactant
C -0.236 -2.350 -1.274
N 0.845 -1.939 -0.373
C 1.275 -0.548 -0.514
C 1.702 -0.107 -1.907
S 2.608 -0.206 0.692
C 1.403 0.180 1.981
N 0.200 0.580 1.257
C 0.123 0.253 0.027
S -2.955 1.029 -0.394
C -2.369 2.299 0.709
O -2.001 1.745 2.031
H -0.497 -3.378 -1.033
H -1.118 -1.735 -1.097
H 0.020 -2.296 -2.335
H 1.654 -2.537 -0.483
H 1.986 0.941 -1.912
H 0.883 -0.248 -2.611
H 2.551 -0.703 -2.240
H 1.760 0.997 2.601
H 1.162 -0.684 2.597
H -0.660 1.043 1.717
H -0.839 0.476 -0.492
H -3.125 3.060 0.887
H -1.456 2.793 0.366
H -2.657 1.044 2.145

Changing bonds at start, saddle and product (Å; atoms numbered as listed): C8-S9 1.85, 2.97, 3.20


NC1C=CON1 → N=C(N)CC=O

12
reactant, positions in Å
N 0.782 0.758 1.399
C -0.353 0.290 0.644
C -0.300 0.812 -0.764
C 0.028 -0.212 -1.547
O 0.102 -1.415 -0.911
N -0.398 -1.182 0.439
H 1.638 0.527 0.910
H 0.812 0.302 2.302
H -1.257 0.561 1.189
H -0.382 1.845 -1.051
H 0.276 -0.250 -2.594
H -1.378 -1.436 0.334

12
transition state, 34.7 kcal/mol above the reactant
N 0.828 0.849 1.392
C -0.274 0.234 0.695
C -0.326 0.640 -0.737
C -0.064 -0.354 -1.693
O -0.063 -1.572 -1.445
N -0.411 -1.165 0.895
H 1.698 0.555 0.968
H 0.837 0.516 2.349
H -1.216 0.668 1.093
H -0.420 1.683 -0.997
H 0.290 -0.005 -2.672
H -1.308 -1.451 0.503

12
product, -44.1 kcal/mol relative to the reactant
N 0.592 1.007 1.624
C 0.229 -0.042 0.794
C -0.232 0.440 -0.563
C -0.802 -0.553 -1.539
O -1.012 -1.723 -1.336
N 0.268 -1.234 1.230
H 0.984 1.821 1.184
H 1.083 0.708 2.450
H -0.989 1.220 -0.430
H 0.598 0.939 -1.076
H -1.040 -0.113 -2.524
H -0.107 -1.871 0.536

Bond lengths, start to saddle to product (Å; atoms in order): C2-H9 1.09, 1.11, 2.14; O5-N6 1.46, 2.40, 2.91; C3-H9 2.19, 2.04, 1.09